[1,6] hydrogen shift, calculated reaction energy and barrier (gas phase, no zero-point energy; closed-shell steps only)

(reaction energy, barrier; kcal/mol)
CC/N=C\C(=O)/C=C/O | CC/[NH+]=C\C(=O)/C=C/[O-] | 10.9 ± 0.6 | 60.2 ± 0.6
C=C=C=C1OC(C)=CN1N | CC#C[C-]1OC(C)=C[N+]1=N | -3.5 ± 0.7 | 35.1 ± 0.7
C#C/C(=C\SN)C(=O)O | C=C=C(/C=[S+]\[NH-])C(=O)O | 16.8 ± 0.6 | 38.2 ± 0.6
OCOC1N=C=NN1 | [O-]COC1N=C=[NH+]N1 | 29.5 ± 2.1 | 33.8 ± 2.1
CCCN=C=[S+]C(C)=O | CC/C=N\[C]SC(C)=[OH+] | 42.5 ± 0.6 | 58.6 ± 0.6
C=CNC1=CCCC1Cl | C/C=[NH+]\[C-]1C=CCC1Cl | 26.6 ± 0.6 | 71.6 ± 0.6
CCC(=C=S)SC(N)OC | C=[O+]C(N)S/C(=C/[S-])CC | 43.1 ± 2.1 | 50.7 ± 2.1
NCC1=C=NC(N)=C1 | N=C1C=C(CN)[C]N1 | -24.3 ± 2.1 | 34.0 ± 2.1